Easiest reactions found, calculated (gas phase, no zero-point energy; products apart; closed-shell steps only; machine-learned potential)

From CC1(C)CCC(=S)S1

| product | barrier (kJ/mol) | reaction energy (kJ/mol) | kind |
|---|---|---|---|
| C=C(C)CCC(=S)S | 256 ± 2 | 97 ± 2 |  |
| CC(C)=CCC(=S)S | 291 ± 9 | 92 ± 2 |  |
| CC(C)(S)CC=C=S | 303 ± 2 | 128 ± 2 |  |
| C[C@]12CC[C@](S)(C1)S2 | 351 ± 2 | 70 ± 2 |  |
| CC1CCC(=S)SC1 | 368 ± 3 | 22 ± 2 |  |

From CNC=C=C(C)NN

| product | barrier (kJ/mol) | reaction energy (kJ/mol) | kind |
|---|---|---|---|
| CN/C=C/C(C)=N/N | 165 ± 2 | -117 ± 2 | [1,3] hydrogen shift |
| C/N=C/C=C(\C)NN | 175 ± 2 | -97 ± 2 | [1,3] hydrogen shift |
| CC#CCNC.N=N | 208 ± 2 | 97 ± 2 |  |
| C#CC(C)NN.C=N | 230 ± 2 | 101 ± 2 |  |

From F[C@]12CC[C@@H](Br)[C@H]1C2

| product | barrier (kJ/mol) | reaction energy (kJ/mol) | kind |
|---|---|---|---|
| Br.FC1=CCC=CC1 | 183 ± 2 | 12 ± 2 | loss of hydrogen bromide |
| Br.F[C@]12CC=C[C@H]1C2 | 193 ± 2 | 78 ± 3 | loss of hydrogen bromide |
| Br[C@@H]1CCC2=C[C@@H]21.F | 341 ± 2 | 203 ± 2 | loss of hydrogen fluoride |
| Br[C@@H]1CC=C2C[C@@H]21.F | 345 ± 2 | 190 ± 2 | loss of hydrogen fluoride |
| BrC1CCC2=C1C2.F | 380 ± 2 | 237 ± 2 | loss of hydrogen fluoride |